Computed barriers for different R in [R][SiH2]Cl with pyridine (addition) (electronic energies, gas phase; relative to separate molecules; closed-shell steps only; lowest routes found; machine-learned potential, ±0.8 kcal/mol)

R = propargyl: C#CC[SiH2]Cl.c1ccncc1 → C#CC[SiH](Cl)C1C=CNC=C1

R,barrier / kcal/mol,reaction energy / kcal/mol
ethyl,57.9,-2.3
allyl,58.3,-2.6
propargyl,59.2,-1.4
methyl,58.4,-2.4
acetyl,54.7,-2.6
bromo,55.0,-3.4
aminomethyl,62.0,-1.1
hydroxymethyl,58.6,-1.8
methoxymethyl,60.0,-0.7
difluoromethyl,55.6,-2.8
methylsulfinyl,52.5,-3.9